[1,2] hydrogen shift, calculated barrier and reaction energy (gas phase, electronic energies; closed-shell steps only; from a machine-learned potential)

barrier, reaction energy in eV
CC1=CN(C)CCC1 | CC1[C]N(C)CCC1 | 2.75 ± 0.02 | 1.44 ± 0.02
CC1CN=NC(=O)C1 | CC1C=[NH+]N=C([O-])C1 | 2.25 ± 0.02 | -0.08 ± 0.02
CSC#CO/C(Cl)=C/S | CSC#C/[O+]=C(\Cl)C[S-] | 2.13 ± 0.09 | 2.12 ± 0.09
CN1C=NO1 | CN1[C-]=[NH+]O1 | 2.87 ± 0.02 | 1.36 ± 0.02
NCC1=CCNC1=O | NCC1=C([O-])[NH2+]C=C1 | 3.15 ± 0.03 | 1.71 ± 0.02
C=CN/N=C(/C)CF | C=C[N-]/[NH+]=C(/C)CF | 2.95 ± 0.03 | 0.69 ± 0.02
NCC1=CCNC1=O | NCC1=C([O-])[NH+]=CC1 | 2.21 ± 0.03 | 1.60 ± 0.02
CN(O)CN=N | C[NH+]([O-])CN=N | 2.18 ± 0.02 | 0.77 ± 0.02
C=C=C/N=C/N | C=C[C]/N=C\N | 2.67 ± 0.02 | 1.02 ± 0.02
C=NPCC | C=[NH+][P-]CC | 2.41 ± 0.02 | 0.68 ± 0.02
CC1=N[NH2+]C([O-])=C1 | Cc1cc(=O)[nH][nH]1 | 1.49 ± 0.02 | -0.82 ± 0.02
FCC1=NNC=NC1 | FCC1=[NH+][N-]C=NC1 | 2.85 ± 0.03 | 0.87 ± 0.02